Calculated reactions, lowest barriers found (electronic energies, gas phase; relative to separate molecules; machine-learned potential, ±0.9 kcal/mol)

# C1=NCCOC1.CON=C=C=O

| product | barrier (kcal/mol) | reaction energy (kcal/mol) | kind |
|---|---|---|---|
| CONC(=C=O)N1C=COCC1 | 31.8 | -23.9 | addition |
| CON=C=COC1COCC=N1 | 42.2 | -11.8 | addition |

# C#CCC(C)S.O=C1N=C1OCCl

| product | barrier (kcal/mol) | reaction energy (kcal/mol) | kind |
|---|---|---|---|
| CC(S)C/C(=C/CCl)N1C(=O)C1=O | 46.7 | -58.0 |  |
| C[C@H](S)C=C=CO[C@H]1N=C1OCCl | 57.5 | -0.8 | addition |